Easiest reactions found, calculated (gas phase, electronic energies; products apart; machine-learned potential)

# COC(C=S)CF
→ C=O.FC/C=C\S: Ea = 43.8 ± 0.5 kcal/mol; ΔE 9.4 ± 0.5 kcal/mol
→ C=[O+]C(CF)C[S-]: Ea = 52.6 ± 2.1 kcal/mol; ΔE 51.5 ± 2.1 kcal/mol
→ CO/C(=C/S)CF: Ea = 58.6 ± 0.5 kcal/mol; ΔE -0.8 ± 0.5 kcal/mol
→ C=C(C=S)OC.F: Ea = 60.6 ± 0.5 kcal/mol; ΔE 2.9 ± 0.5 kcal/mol
→ C=COC.FC=S: Ea = 68.0 ± 0.5 kcal/mol; ΔE 15.1 ± 0.5 kcal/mol
→ CO.FCC=C=S: Ea = 70.7 ± 0.5 kcal/mol; ΔE 15.4 ± 0.5 kcal/mol
→ COCC(F)C=S: Ea = 75.5 ± 0.5 kcal/mol; ΔE -0.7 ± 0.5 kcal/mol

* * *

# C[C@H](O)O[C@H](C)/N=C\N
→ C/C=N/C=N.CC(O)O: Ea = 33.8 ± 0.6 kcal/mol; ΔE 19.4 ± 0.6 kcal/mol
→ CC(O)/N=C\N.CC=O: Ea = 49.0 ± 0.6 kcal/mol; ΔE 15.0 ± 0.6 kcal/mol
→ C.CC(/N=C\N)OC=O: Ea = 89.7 ± 0.7 kcal/mol; ΔE -0.7 ± 0.6 kcal/mol